Isomers by computed energy, kcal/mol (gas phase, no zero-point energy; best shapes found; ±0.6 kcal/mol)

isomer,energy
O=C(CCC(=O)C1CO1)c1cccs1,0.0
O[C@@]1([C@H]2CO2)CC=C(c2cccs2)O1,6.7
OC1(c2cccs2)CC/C(=C2/CO2)O1,22.1
O=C1CC/C(=C2/CO2)O[C@@H]2C=CS[C@@H]12,40.1

---

isomer,energy
C=N/C(C=O)=C(/C)P,0.0
C=N[C@@]12COC[C@@H]1P2,2.0
C=NC1=COCC1P,2.0
P[C@@H]1CO[C@H]2CN=C12,24.6

---

isomer,energy
CC(=N)C1(N)CC1,0.0
CCC1=NC1(C)N,10.7
CC1(N)NC12CC2,23.8
CC(N)(N)C1=CC1,31.7

---

isomer,energy
CCCC1=CN=C(Cl)C1,0.0
CC/C=C1\C=NC(Cl)C1,2.5
CCCC1=CC(Cl)N=C1,2.8
CCCC1C=NC(Cl)=C1,4.8
C[C@@H]1C[C@@]12C=N[C@H](Cl)C2,9.8

---

isomer,energy
CCC1=CC(C)=NC1,0.0
CCC1=CC(C)N=C1,3.9
CCC1C=NC(C)=C1,5.8
C=CC1NC=C1CC,42.9
CCC1=CN2[C@@H](C)[C@H]12,56.4

---

isomer,energy
NCC(=O)CCC(=O)CO,0.0
N/C=C1/CCC(O)(CO)O1,4.9
NCC1(O)CC/C(=C/O)O1,7.9
NC/C(O)=C/CC(=O)CO,8.6
NCC1=CCC(O)(CO)O1,8.7
NCC1(O)CC=C(CO)O1,9.2
NCC(=O)C/C=C(\O)CO,11.4
NCC(=O)CC/C(O)=C\O,13.1
NCC(=O)CCC1(O)CO1,22.0

---

isomer,energy
CC(C)=C1CCC(O)(C(F)(F)F)O1,0.0
CC(C)C(=O)CCC(=O)C(F)(F)F,0.2
CC(C)C1=CCC(O)(C(F)(F)F)O1,0.9
CC(C)C1(O)CC=C(C(F)(F)F)O1,4.0

---

isomer,energy
COC(=O)C(=O)CCC(=O)CC(C)=O,0.0
COC(=O)C1(O)CC=C(CC(C)=O)O1,2.1
COC(=O)C1=CCC(=O)CC(C)(O)O1,2.8
COC(=O)C(=O)CC/C(O)=C\C(C)=O,4.3

---

isomer,energy
CSC[C@@H](C)[Si@@H](C)Cl,0.0
C[SiH](C)CSCCCl,28.7
CSCC(Cl)[SiH](C)C,29.9

---

isomer,energy
C[C@@H]1CCC(=O)[C@@H]1F,0.0
C=C(C)C(F)C(=C)O,23.4
C=CCC/C(O)=C/F,27.7